Isomers, calculated energies in kcal/mol (gas phase, no zero-point energy; best shapes found; machine-learned potential, ±0.8 kcal/mol)

CC1OC(=O)C(C)(C)N1C < COC(C)N(C)C(C)=C=O < [CH2-][O+]1C(=O)[C@H](C)N(C)[C@@H]1C
0, 50, 101

CC(=N)N1[C@H](C)CC(=O)[C@H]1O < C/C(N)=N/C(C)CC(=O)C=O < C/C(N)=N\C(C)CC(=O)C=O < C=CCC(=O)C(O)/N=C(/C)N ≈ C=C(N)N1[C@H](C)CC(=O)[C@H]1O < C=C(N)NC(C)CC(=O)C=O < C=CCC(=O)C(O)NC(=C)N
0, 8, 9, 11, 11, 20, 25